Isomers, calculated energies in kcal/mol (electronic energies, gas phase; best shapes found; from a machine-learned potential, ±0.5 kcal/mol)

isomer,energy
N#CCCC=O,0
N=C1C=CCO1,4
N=C1CC=CO1,6
N=C=CCC=O,28
N=C=C/C=C/O,32
N=C1O[C@@H]2C[C@H]12,39